Computed reactions, easiest found (gas phase, no zero-point energy; relative to separate molecules; products apart, ions in contact; closed-shell steps only; from a machine-learned potential, ±0.6 kcal/mol)

reactant: C=[N+](C)[O-].CC(=O)CC1CO1
product: C=N[O-].CC(=O)CC1C[O+]1C
barrier: 81.7 kcal/mol
reaction energy: 53.2 kcal/mol

* * *

reactant: CC#CC1CO1.NN
product: CC#CC(CO)NN
barrier: 46.0 kcal/mol
reaction energy: -33.6 kcal/mol

* * *

reactant: BO.COCC1CO1
product: BOCC(O)COC
barrier: 28.7 kcal/mol
reaction energy: -28.2 kcal/mol

reactant: BO.COCC1CO1
product: BOC(CO)COC
barrier: 33.4 kcal/mol
reaction energy: -27.4 kcal/mol

reactant: BO.COCC1CO1
product: COCCCOBO
barrier: 34.5 kcal/mol
reaction energy: -76.8 kcal/mol

reactant: BO.COCC1CO1
product: COCC(C)OBO
barrier: 38.1 kcal/mol
reaction energy: -80.7 kcal/mol

reactant: BO.COCC1CO1
product: C[O+]1[BH2-]OC(CO)C1
barrier: 46.8 kcal/mol
reaction energy: -27.0 kcal/mol

reactant: BO.COCC1CO1
product: COC[C@@H]1O[C@@H]1BO.[H][H]
barrier: 46.9 kcal/mol
reaction energy: 1.2 kcal/mol

reactant: BO.COCC1CO1
product: COCC(BO)OC
barrier: 47.2 kcal/mol
reaction energy: -35.4 kcal/mol

reactant: BO.COCC1CO1
product: C.OBOCC1CO1
barrier: 62.4 kcal/mol
reaction energy: -55.2 kcal/mol

reactant: BO.COCC1CO1
product: BOCC1CO1.CO
barrier: 66.1 kcal/mol
reaction energy: 2.6 kcal/mol